Computed reactions and their energies (gas phase, electronic energies; relative to separate molecules; closed-shell steps only; machine-learned potential, ±0.9 kcal/mol)

reactant: CN(C)[CH3:3].OCCCN=[C:1]=[NH:2]
product: CN(C)[CH2:3]/[C:1](=N\CCCO)[NH2:2]
bonds: broken C3–H4; formed C1–C3, N2–H4
reaction energy: -23.1 kcal/mol


reactant: C1CC(CN=[C:1]=[NH:2])C1.[N+](#[CH:3])[O-:4]
product: C1CC(C/N=[c:1]2/[nH:2][cH:3]n[o:4]2)C1
bonds: formed C1–O4, N2–C3
reaction energy: -51.8 kcal/mol

reactant: N=[C:2]=[N:1]CC1CCC1.[N+](#[CH:3])[O-:4]
product: N=[c:2]1[n:1](CC2CCC2)[cH:3]n[o:4]1
bonds: formed N1–C3, C2–O4
reaction energy: -57.6 kcal/mol


reactant: CC(=[O:3])[OH:4].O=C1C=C(CCl)[C:2](=[O:1])N1
product: CC([O:3][C:2]1([OH:1])NC(=O)C=C1CCl)=[O:4]
bonds: broken O4–H5; formed O1–H5, C2–O3
reaction energy: +1.3 kcal/mol

reactant: CC(=[O:3])[OH:4].O=C1NC(=O)[C:2](CCl)=[CH:1]1
product: CC([O:3][C@@H:1]1C(=O)NC(=O)[C@H:2]1CCl)=[O:4]
bonds: broken O4–H5; formed C1–O3, C2–H5
reaction energy: -13.1 kcal/mol

reactant: C[C:3](O)=[O:4].O=C1NC(=O)[CH:1]=C1[CH2:2]Cl
product: C[C@H:3](O)[O:4][C@H:1]1C(=O)NC(=O)/C1=[CH:2]\Cl
bonds: broken C2–H5; formed C1–O4, H5–C3
reaction energy: +16.4 kcal/mol